[1,5] hydrogen shift: 9 computed examples (gas phase, no zero-point energy; closed-shell steps only)

(barrier, reaction energy; kJ/mol)
CC(/C=C/P)=C(\N)Cl | C/C(=C/CP)C(=N)Cl | 259 ± 9 | -19 ± 2
C#C/C=C(\C)[SiH3] | C=C=CC(=C)[SiH3] | 204 ± 2 | 0 ± 2
C/C=C(\C=O)CCC | C=C/C(=C\O)CCC | 144 ± 1 | +38 ± 1
CS/C=C(\S)O/C(C#N)=C/O | CS/C=C(\S)OC(=C=N)C=O | 188 ± 3 | +75 ± 3
C/N=C(\F)C(=O)F | C=N/C(F)=C(/O)F | 392 ± 2 | +105 ± 2
CS(=O)C1NC(=O)NC1=O | C[S+](O)C1NC(=O)N=C1[O-] | 167 ± 3 | +160 ± 3
C1=C2CSC2=CC1 | C1=CC2=C(C1)CS2 | 131 ± 2 | +11 ± 2
B/C(NN)=C(/C)CO | [BH2-]=C(N[NH3+])C(=C)CO | 152 ± 2 | +123 ± 2
C=C=NC#CC | C#CN=C=CC | 301 ± 2 | +17 ± 2